Lowest calculated barriers found (electronic energies, gas phase; products apart; machine-learned potential, ±0.6 kcal/mol)

Reactant: CC(O)(Br)/C(CN)=N\O
Product: Br.CC(=O)/C(CN)=N\O
Barrier: 22.8 kcal/mol
Reaction energy: 11.6 kcal/mol

Reactant: CC(O)(Br)/C(CN)=N\O
Product: CC(=O)Br.N#CCN.O
Barrier: 42.7 kcal/mol
Reaction energy: -21.8 kcal/mol

Reactant: CC(O)(Br)/C(CN)=N\O
Product: C/C(Br)=C(\CN)N=O.O
Barrier: 57.5 kcal/mol
Reaction energy: 31.8 kcal/mol

Reactant: CC(O)(Br)/C(CN)=N\O
Product: C.NC/C(N=O)=C(\O)Br
Barrier: 83.4 kcal/mol
Reaction energy: 36.1 kcal/mol